Loss of acetaldehyde, calculated reaction energy (gas phase, electronic energies; products apart; closed-shell steps only; from a machine-learned potential, ±2 kJ/mol)

reaction energy in kJ/mol
C[C@H]1C=C(O[C@@H](C)O)C=CN1 | CC1CC(=O)C=CN1.CC=O | -14
C[C@H](O)N[C@]1(C)CCO1 | CC1(N)CCO1.CC=O | +45
C=COC(C)(F)C(C)=O | C=C(F)C(C)=O.CC=O | +46
CC(=O)CCN(C)C(=O)CN | C=CN(C)C(=O)CN.CC=O | +112
CC(=O)N(C)CO | C=NCO.CC=O | +173
CCCC(C)(CO)OCC | CC=O.CCCC(C)CO | +28
CC(=O)N(C)CC1CC1 | C=NCC1CC1.CC=O | +160
CCCN(C)C(C)=O | C=NCCC.CC=O | +157
CC(=O)N(C)CN | C=NCN.CC=O | +161
CC(=O)N(C)CF | C=NCF.CC=O | +160
CCOC(C)(CC)OCC | CC=O.CCOC(C)CC | +53
CC(=O)N(C)CS(C)(=O)=O | C/N=C\S(C)(=O)=O.CC=O | +193